Calculated reaction energies (electronic energies, gas phase; reactants and products apart; closed-shell steps only; from a machine-learned potential, ±5 kJ/mol)

**COC/N=C\Cl.FC1(Cl)C=N1**

| product | reaction energy (kJ/mol) | kind |
|---|---|---|
| CO/C=N/[C@H](Cl)[C@@H]1N[C@]1(F)Cl | -174 | addition |

**CN(Cc1ccc(N)cc1)C(=O)CCl**

| product | reaction energy (kJ/mol) | kind |
|---|---|---|
| CN1C[C@H]2C=CC(N)=C[C@@H]2O/C1=C\Cl | 203 |  |

**C=C/C=C/OC.O=S(=O)(Cl)COC(F)(F)F**

| product | reaction energy (kJ/mol) | kind |
|---|---|---|
| C/C=C\[C@H](OC)[C@@H](OC(F)(F)F)S(=O)(=O)Cl | -80 | addition |
| COC(Cl)/C=C\CS(=O)(=O)COC(F)(F)F | -88 |  |
| COC1C=CCOS1(=O)(Cl)COC(F)(F)F | 155 | [4+2] cycloaddition |
| C=C/C=C(/OC)S(=O)(=O)COC(F)(F)F.Cl | -2 |  |